Lowest calculated barriers found (gas phase, no zero-point energy; reactants and products apart; closed-shell steps only; machine-learned potential)

From C#CN1O/C1=C/NN
→ C#C/N=C([O-])\C=[NH+]/N: barrier 2.8 ± 2.1 kcal/mol; energy change -63.4 ± 0.6 kcal/mol  (ring opening)
→ C#C/N=C([O-])/C=[NH+]/N: barrier 3.5 ± 2.2 kcal/mol; energy change -66.0 ± 0.6 kcal/mol  (ring opening)

From C=CCC(C)F.FC1=C(S)CO1
→ C[C@H](F)CCC[C@]1(F)OCC1=S: barrier 21.4 ± 0.9 kcal/mol; energy change -37.3 ± 0.8 kcal/mol  (addition)
→ C[C@H](F)/C=C\C[C@@]1(F)OC[C@@H]1S: barrier 36.7 ± 0.8 kcal/mol; energy change -36.8 ± 0.8 kcal/mol  (addition)
→ C[C@H](F)/C=C/C[C@]1(S)CO[C@H]1F: barrier 37.7 ± 0.8 kcal/mol; energy change -33.7 ± 0.8 kcal/mol  (addition)

From CC1=C(N)C(F)(C#N)O1
→ CC(=O)/C(N)=C(/F)C#N: barrier 25.3 ± 0.7 kcal/mol; energy change -30.5 ± 0.6 kcal/mol  (ring opening)
→ CC#CN.N#CC(=O)F: barrier 58.6 ± 0.6 kcal/mol; energy change 13.7 ± 0.6 kcal/mol  (retro-[2+2] cycloaddition)
→ CC(=C=N)OC(F)=C=N: barrier 63.3 ± 0.7 kcal/mol; energy change 42.6 ± 0.6 kcal/mol
→ CC1(F)OC(C#N)=C1N: barrier 71.3 ± 0.6 kcal/mol; energy change -6.6 ± 0.6 kcal/mol  ([1,3] shift of a group)

From C=NC(S)OC.F[C@]12B[C@H]1C2
→ CO[C@@H](S)N1B[C@]2(F)C[C@@H]2C1: barrier 13.9 ± 0.8 kcal/mol; energy change -79.0 ± 0.8 kcal/mol
→ C=N[C@@H](OC)SB[C@H]1C[C@@H]1F: barrier 16.1 ± 0.8 kcal/mol; energy change -55.1 ± 0.8 kcal/mol

From C=CC[C@H](Br)[C@H]1O[C@H]1NN
→ C=CC[C@H](Br)[C@@H](O)/C=N/N: barrier 32.1 ± 0.7 kcal/mol; energy change -21.6 ± 0.7 kcal/mol

From B[C@H]1CC[C@]2(C)NC[C@]12C
→ B[C@@H](CC)[C@@]1(C)CN=C1C: barrier 101.1 ± 0.7 kcal/mol; energy change 11.6 ± 0.7 kcal/mol